Easiest reactions found, calculated (gas phase, electronic energies; relative to separate molecules; products apart, ions in contact; closed-shell steps only; machine-learned potential)

product, reaction energy, barrier (kcal/mol)

From C/C=N\C(S)CCCl
C=C/N=C/CCCl.S	18.4 ± 0.6	49.2 ± 0.6  (loss of hydrogen sulfide)
C/C=N\C=C\CCl.S	21.1 ± 0.6	59.2 ± 0.6  (loss of hydrogen sulfide)
CC/N=C(\S)CCCl	-6.1 ± 0.6	64.7 ± 2.1
C=CCl.CC/N=C\S	24.7 ± 0.6	66.5 ± 0.6
C=CC(S)/N=C\C.Cl	21.3 ± 0.6	67.1 ± 0.6  (loss of hydrogen chloride)
From CC1(F)ONCC1=O
C=N.CC(=O)F.[C-]#[O+]	-17.9 ± 0.6	30.7 ± 0.6
C=C1ONCC1=O.F	19.9 ± 0.6	50.1 ± 0.6  (loss of hydrogen fluoride)
CC(O)(F)C(=O)C=N	-26.9 ± 0.6	77.1 ± 0.6
CC1(F)ONC=C1O	10.6 ± 0.6	80.2 ± 0.6  ([1,3] hydrogen shift)
C=C(F)C(=O)CNO	19.6 ± 0.6	81.3 ± 0.6
C[C@]1(F)ON2C[C@@]21O	32.3 ± 0.6	89.2 ± 0.6
From C1=NCP1.FOC1(S)CS1
F[PH+]1C=NC1.O=C(S)C[S-]	-65.5 ± 2.1	3.2 ± 0.7
From C[C@H]1C[C@@H]1[C@@](C)(F)C#N
CC(C)=CC(C)(F)C#N	-5.5 ± 0.6	71.4 ± 2.1
From ClCN1COCS1
C=O.C=[N+]([S-])CCl	35.4 ± 0.5	31.4 ± 0.5  (retro-[3+2] cycloaddition)
C1OC2CN1S2.Cl	29.1 ± 0.5	79.3 ± 0.5  (loss of hydrogen chloride)
C=NSCOCCl	8.9 ± 0.5	89.3 ± 0.5
From O=CON=S.O=[C-]/C(Br)=C1\C2O[S+]12
O=CC(Br)(C(=O)[N+](=O)[S-])[C-]1C2O[S+]12	-22.9 ± 0.9	19.2 ± 0.9
O=C1OC(ON=S)SOC=C=C1Br	-5.2 ± 0.9	29.4 ± 0.9
From CNOC(C)(O)C#N
CC(=O)C#N.CNO	17.2 ± 0.6	52.0 ± 0.6
CC(O)=C=N.CN=O	56.2 ± 0.6	61.2 ± 0.6
C=N.CC(O)(O)C#N	-13.9 ± 0.6	61.6 ± 0.6
C[NH+]([O-])C(C)(O)C#N	14.6 ± 0.6	95.4 ± 0.6  ([1,2] shift of a group)
From COC1(F)CBCCO1
COC1(F)C[BH2-]CC=[O+]1	24.4 ± 0.6	32.4 ± 0.6  (hydrogen shift)
B1CCO1.C=C(F)OC	19.0 ± 0.6	34.5 ± 0.6
COC1=CBCCO1.F	9.2 ± 0.6	38.9 ± 0.6  (loss of hydrogen fluoride)
CO.FC1=CBCCO1	18.4 ± 0.6	58.3 ± 0.6  (loss of methanol)
C=CBCC(O)(F)OC	10.6 ± 0.6	59.2 ± 0.6
CO/C(F)=C/BCCO	18.2 ± 0.7	59.4 ± 0.6
CO/C(F)=C\BCCO	20.3 ± 0.6	60.0 ± 0.6